Computed activation energies (electronic energies, gas phase; from a machine-learned potential)

product, barrier (kcal/mol)

# C=CC(=N)C(C)F
CC(F)C1=CCN1	50 ± 1  (ring closure (ring of 4))
C=C=C(N)C(C)F	73 ± 1  ([1,3] hydrogen shift)
C=CF.CC=C=N	73 ± 1
C=C[C@]1(N)C[C@H]1F	81 ± 1
N=C1CCCC1F	104 ± 1
C=C.CC(F)C#N	109 ± 2  (loss of ethylene)